Lowest calculated barriers found (gas phase, no zero-point energy; reactants and products apart; closed-shell steps only; machine-learned potential)

{
  "reactant": "C=C=C1OCC(CC)C1=S",
  "reactions_kcal_mol": [
    {
      "product": "C=C=C1[OH+]CC(CC)=C1[S-]",
      "reaction_energy": 58,
      "barrier": 73,
      "error": 1,
      "type": "hydrogen shift"
    },
    {
      "product": "C=CC1=C([S-])C(CC)C=[O+]1",
      "reaction_energy": 9,
      "barrier": 78,
      "error": 2,
      "type": "[1,4] hydrogen shift"
    },
    {
      "product": "C=CC1=[O+]CC(CC)=C1[S-]",
      "reaction_energy": -6,
      "barrier": 91,
      "error": 2,
      "type": "[1,4] hydrogen shift"
    }
  ]
}

---

{
  "reactant": "O=C1CC1/N=N\\Cl",
  "reactions_kcal_mol": [
    {
      "product": "[N-]=[N+]=CCC(=O)Cl",
      "reaction_energy": -48,
      "barrier": 5,
      "error": 1
    },
    {
      "product": "Cl.N#[N+]C1=C([O-])C1",
      "reaction_energy": 2,
      "barrier": 15,
      "error": 1,
      "type": "loss of hydrogen chloride"
    },
    {
      "product": "C=C/N=N\\Cl.[C-]#[O+]",
      "reaction_energy": -23,
      "barrier": 18,
      "error": 1,
      "type": "retro-[2+1] cycloaddition"
    },
    {
      "product": "C=C=C=O.Cl.N#N",
      "reaction_energy": -51,
      "barrier": 24,
      "error": 1
    },
    {
      "product": "C=C1C=NN(Cl)O1",
      "reaction_energy": 7,
      "barrier": 30,
      "error": 2,
      "type": "[3,3] sigmatropic shift"
    }
  ]
}

---

{
  "reactant": "C#CC(O)O/C(F)=C\\C",
  "reactions_kcal_mol": [
    {
      "product": "CC(C=C=CO)C(=O)F",
      "reaction_energy": -31,
      "barrier": 22,
      "error": 1,
      "type": "[3,3] sigmatropic shift"
    },
    {
      "product": "C#CC=O.CCC(=O)F",
      "reaction_energy": -15,
      "barrier": 25,
      "error": 1
    },
    {
      "product": "C#CC=O.C/C=C(\\O)F",
      "reaction_energy": 10,
      "barrier": 43,
      "error": 1
    },
    {
      "product": "C=C1OC1O/C(F)=C\\C",
      "reaction_energy": 5,
      "barrier": 75,
      "error": 1
    }
  ]
}

---

{
  "reactant": "CCC(Cl)(Br)OC",
  "reactions_kcal_mol": [
    {
      "product": "Br.C/C=C(/Cl)OC",
      "reaction_energy": 22,
      "barrier": 35,
      "error": 1,
      "type": "loss of hydrogen bromide"
    },
    {
      "product": "C/C=C(/Br)OC.Cl",
      "reaction_energy": 21,
      "barrier": 41,
      "error": 1,
      "type": "loss of hydrogen chloride"
    },
    {
      "product": "C/C=C(\\Br)OC.Cl",
      "reaction_energy": 21,
      "barrier": 41,
      "error": 1,
      "type": "loss of hydrogen chloride"
    },
    {
      "product": "CBr.CCC(=O)Cl",
      "reaction_energy": -5,
      "barrier": 65,
      "error": 1,
      "type": "loss of bromomethane"
    },
    {
      "product": "CO[C@@H](Cl)[C@H](C)Br",
      "reaction_energy": 0,
      "barrier": 68,
      "error": 1
    },
    {
      "product": "COC(C)(Cl)CBr",
      "reaction_energy": 0,
      "barrier": 68,
      "error": 1
    },
    {
      "product": "CCC(=O)Br.CCl",
      "reaction_energy": -4,
      "barrier": 71,
      "error": 1,
      "type": "loss of chloromethane"
    },
    {
      "product": "COC(C)(Br)CCl",
      "reaction_energy": -1,
      "barrier": 77,
      "error": 1
    }
  ]
}

---

{
  "reactant": "C[C@@H]1C[C@@H]1CCF",
  "reactions_kcal_mol": [
    {
      "product": "C=C[C@H]1C[C@H]1C.F",
      "reaction_energy": 12,
      "barrier": 62,
      "error": 1,
      "type": "loss of hydrogen fluoride"
    },
    {
      "product": "C=C(CC)CCF",
      "reaction_energy": -7,
      "barrier": 68,
      "error": 1
    },
    {
      "product": "C/C=C(/C)CCF",
      "reaction_energy": -9,
      "barrier": 71,
      "error": 2
    },
    {
      "product": "C=CC(C)CCF",
      "reaction_energy": -6,
      "barrier": 78,
      "error": 1
    }
  ]
}

---

{
  "reactant": "S=C1CC=NP1.S=C1[C@@H]2N[Si@H]12",
  "reactions_kcal_mol": [
    {
      "product": "C1=CC(SS[C@@H]2[C@@H]3N[Si@H]23)=[PH]=N1",
      "reaction_energy": -39,
      "barrier": 16,
      "error": 1,
      "type": "addition"
    }
  ]
}

---

{
  "reactant": "C[C@@H](S)[C@@]1(C)NC1(C)C",
  "reactions_kcal_mol": [
    {
      "product": "C/C=C(\\C)NC(C)(C)S",
      "reaction_energy": -5,
      "barrier": 65,
      "error": 1
    },
    {
      "product": "C=C(C)[C@](C)(N)[C@@H](C)S",
      "reaction_energy": -6,
      "barrier": 66,
      "error": 1
    },
    {
      "product": "C=CC1(C)NC1(C)C.S",
      "reaction_energy": 22,
      "barrier": 68,
      "error": 1,
      "type": "loss of hydrogen sulfide"
    },
    {
      "product": "C=C(C(C)S)C(C)(C)N",
      "reaction_energy": -6,
      "barrier": 69,
      "error": 1
    },
    {
      "product": "C[C@@H]1C(C)(C)[C@]1(C)NS",
      "reaction_energy": 9,
      "barrier": 81,
      "error": 2
    },
    {
      "product": "CC1NC1(C)C.CC=S",
      "reaction_energy": 24,
      "barrier": 86,
      "error": 1
    }
  ]
}

---

{
  "reactant": "C=C/N=C\\C(=C)O",
  "reactions_kcal_mol": [
    {
      "product": "OC1=CN=CCC1",
      "reaction_energy": -20,
      "barrier": 31,
      "error": 1,
      "type": "ring closure (ring of 6)"
    },
    {
      "product": "C=C1C=NCCO1",
      "reaction_energy": -11,
      "barrier": 65,
      "error": 1
    }
  ]
}

---

{
  "reactant": "O=C(O)OC(=O)N=S",
  "reactions_kcal_mol": [
    {
      "product": "O=C(O)N=S.O=C=O",
      "reaction_energy": -14,
      "barrier": 8,
      "error": 2,
      "type": "loss of carbon dioxide"
    },
    {
      "product": "O=C=NSOC(=O)O",
      "reaction_energy": -16,
      "barrier": 11,
      "error": 2,
      "type": "[3,3] sigmatropic shift"
    },
    {
      "product": "O=C1OC2(O)OSN12",
      "reaction_energy": 24,
      "barrier": 37,
      "error": 2
    },
    {
      "product": "O=C1NSOC(=O)O1",
      "reaction_energy": -15,
      "barrier": 51,
      "error": 2
    }
  ]
}

---

{
  "reactant": "C=C1CCCC1F",
  "reactions_kcal_mol": [
    {
      "product": "C=C1C=CCC1.F",
      "reaction_energy": 8,
      "barrier": 56,
      "error": 1,
      "type": "loss of hydrogen fluoride"
    },
    {
      "product": "FCC1=CCCC1",
      "reaction_energy": 0,
      "barrier": 63,
      "error": 1,
      "type": "[1,3] shift of a group"
    },
    {
      "product": "F[C@@]12CCC[C@@H]1C2",
      "reaction_energy": 7,
      "barrier": 77,
      "error": 1
    },
    {
      "product": "C=CC(F)C(=C)C",
      "reaction_energy": 16,
      "barrier": 84,
      "error": 2
    },
    {
      "product": "C=CC/C(C)=C/F",
      "reaction_energy": 16,
      "barrier": 85,
      "error": 2
    },
    {
      "product": "C=CC/C(C)=C\\F",
      "reaction_energy": 17,
      "barrier": 86,
      "error": 2
    },
    {
      "product": "C[C@@]12C[C@@H]1C[C@H]2F",
      "reaction_energy": 25,
      "barrier": 88,
      "error": 2
    },
    {
      "product": "C=CC(=C)CCF",
      "reaction_energy": 15,
      "barrier": 108,
      "error": 1
    }
  ]
}

---

{
  "reactant": "O[C@@]12OCC[C@@H]1OCP2",
  "reactions_kcal_mol": [
    {
      "product": "O=C1PCOC1CCO",
      "reaction_energy": 4,
      "barrier": 42,
      "error": 1
    },
    {
      "product": "OCCC1OCP=C1O",
      "reaction_energy": 9,
      "barrier": 49,
      "error": 1
    },
    {
      "product": "O=C1OCCC1OCP",
      "reaction_energy": -1,
      "barrier": 54,
      "error": 1
    },
    {
      "product": "C=P[C@]1(O)OCC[C@@H]1O",
      "reaction_energy": 10,
      "barrier": 56,
      "error": 1
    },
    {
      "product": "C1CC2OCP=C2O1.O",
      "reaction_energy": 16,
      "barrier": 60,
      "error": 1,
      "type": "loss of water"
    },
    {
      "product": "O=C1OCCCOCP1",
      "reaction_energy": 3,
      "barrier": 80,
      "error": 1
    }
  ]
}

---

{
  "reactant": "F[C@@]1(OCS)SOC[C@@H]1Cl",
  "reactions_kcal_mol": [
    {
      "product": "F.SCOC1=C(Cl)COS1",
      "reaction_energy": 19,
      "barrier": 42,
      "error": 1,
      "type": "loss of hydrogen fluoride"
    },
    {
      "product": "C=S.O[C@]1(F)SOC[C@@H]1Cl",
      "reaction_energy": 17,
      "barrier": 48,
      "error": 1
    },
    {
      "product": "FCS.O=C1SOCC1Cl",
      "reaction_energy": 0,
      "barrier": 58,
      "error": 1
    },
    {
      "product": "Cl.FC1(OCS)C=COS1",
      "reaction_energy": 10,
      "barrier": 67,
      "error": 1,
      "type": "loss of hydrogen chloride"
    },
    {
      "product": "O=C[C@H](Cl)[C@@](F)(S)OCS",
      "reaction_energy": -10,
      "barrier": 68,
      "error": 2
    },
    {
      "product": "F/C(OCS)=C(\\Cl)COS",
      "reaction_energy": 20,
      "barrier": 70,
      "error": 1
    }
  ]
}